Easiest reactions found, calculated (electronic energies, gas phase; products apart; closed-shell steps only)

Reactions of C#C/C(=C\C)[C@H]1N[C@@H](C)C1=O

| product | barrier (kcal/mol) | reaction energy (kcal/mol) |
|---|---|---|
| C#C/C(C=C=O)=C\C.CC=N | 46 ± 2 | +16 ± 1 |
| C=C=C=CC.CC1N=CC1=O | 54 ± 1 | +33 ± 1 |
| C#C/C(=C\C)C(N)C(=O)C=C | 71 ± 1 | -6 ± 1 |
| C#C/C(C=C)=C/C(=O)C(C)N | 71 ± 1 | -8 ± 1 |

---

Reactions of CC([SiH3])C#CN

| product | barrier (kcal/mol) | reaction energy (kcal/mol) |
|---|---|---|
| CC1[SiH2]/C1=C/N | 55 ± 1 | -3 ± 1 |
| C[C@H]1[SiH2][C@@H]1[C]N | 56 ± 1 | +20 ± 1 |
| C[C@H]1[SiH2][C@H]1[C]N | 56 ± 1 | +21 ± 1 |
| CC1[SiH2]C1=C=N.[H][H] | 59 ± 1 | +32 ± 1 |
| CC([SiH3])C=C=N | 74 ± 1 | -10 ± 1 |
| CC([SiH3])=C=C=N.[H][H] | 87 ± 1 | +35 ± 1 |

---

Reactions of C=C(C)OCC1=C(C)CC1

| product | barrier (kcal/mol) | reaction energy (kcal/mol) |
|---|---|---|
| C=C1CCC1(C)CC(C)=O | 31 ± 1 | -19 ± 1 |
| C=C(C)OCC(=C)C(=C)C | 37 ± 1 | -8 ± 1 |
| C=C(C)O.C=C1CCC1=C | 67 ± 1 | +16 ± 1 |
| C=C.C=C(C)OCC#CC | 84 ± 2 | +34 ± 1 |
| C=C=C(CC)COC(=C)C | 104 ± 1 | +7 ± 1 |